Easiest reactions found, calculated (gas phase, electronic energies; products in contact; machine-learned potential, ±0.5 kcal/mol)

product, reaction energy, barrier (kcal/mol)

From COc1ccc(C(C)(C)C[OH2+])cc1
C.C[O+]=C1C=CC(=C(C)CO)C=C1	+0.6	46.3  (loss of methane)